Computed reactions, easiest found (gas phase, electronic energies; reactants and products apart; closed-shell steps only)

Reactions of CCNCC(Br)C(F)=C=C=O
→ CCN1C[C@H](Br)[C@]1(F)C=C=O: ΔE = -0.49 ± 0.03 eV; Ea = 1.78 ± 0.04 eV
→ CCN1CC(Br)C(F)=CC1=O: ΔE = -2.17 ± 0.03 eV; Ea = 2.17 ± 0.04 eV
→ CCN/C=C\Br.O=CC#CF: ΔE = 1.96 ± 0.03 eV; Ea = 2.73 ± 0.03 eV
→ CCNCC(Br)=C=C=C=O.F: ΔE = 1.04 ± 0.03 eV; Ea = 2.93 ± 0.03 eV
→ C.C=NCC(Br)C(F)=C=C=O: ΔE = 0.73 ± 0.03 eV; Ea = 4.65 ± 0.03 eV

Reactions of C=C[C@H](Br)C1=N[C@@]1(N)C[SiH3]
→ C=CC(Br)C(=N)/C(N)=C\[SiH3]: ΔE = -1.05 ± 0.03 eV; Ea = 1.14 ± 0.03 eV

Reactions of C/N=C(/OC=C=O)C(=N)N
→ CN=C=C(N)NC(=O)C=O: ΔE = -0.39 ± 0.03 eV; Ea = 2.21 ± 0.03 eV
→ C/N=C1/OC(C=O)NC1=N: ΔE = -0.85 ± 0.03 eV; Ea = 3.17 ± 0.03 eV

Reactions of C[C@H]1C[C@H](N)C=C=N1
→ C=CC.N#C/C=C/N: ΔE = -0.97 ± 0.02 eV; Ea = 0.89 ± 0.02 eV
→ C[C@H]1C[C@H](N)[C@@H]1C#N: ΔE = -1.69 ± 0.02 eV; Ea = 1.22 ± 0.09 eV
→ C#C/N=C/C.C=CN: ΔE = 0.87 ± 0.02 eV; Ea = 1.70 ± 0.02 eV

Reactions of O=C1C[C@H]2N[C@@]12Cl
→ C=CNC(Cl)=C=O: ΔE = -0.05 ± 0.02 eV; Ea = 1.10 ± 0.02 eV
→ [O-]C1=C(Cl)[NH+]=CC1: ΔE = -0.45 ± 0.02 eV; Ea = 1.28 ± 0.09 eV
→ N=C1C(=O)CC1Cl: ΔE = -0.70 ± 0.02 eV; Ea = 2.48 ± 0.09 eV
→ CC(=O)C1(Cl)C=N1: ΔE = -0.04 ± 0.02 eV; Ea = 2.61 ± 0.02 eV
→ C=C(O)C1(Cl)C=N1: ΔE = 0.49 ± 0.02 eV; Ea = 2.65 ± 0.02 eV
→ O=C1CC=NC1Cl: ΔE = -1.40 ± 0.02 eV; Ea = 2.95 ± 0.02 eV
→ O[C@@]12C[C@H]3N1[C@]32Cl: ΔE = 1.44 ± 0.02 eV; Ea = 3.67 ± 0.02 eV

Reactions of CC(=O)N(N)P.CONC#CN
→ CONC([C]N)PN(N)C(C)=O: ΔE = -0.85 ± 0.04 eV; Ea = 0.97 ± 0.04 eV
→ C.CONC#CNC(=O)N(N)P: ΔE = -0.31 ± 0.04 eV; Ea = 3.80 ± 0.04 eV

Reactions of C=C[C@H]1C[C@H](CC)[C@H]1C
→ C/C=C\C/C(=C/C)CC: ΔE = -0.16 ± 0.02 eV; Ea = 2.46 ± 0.02 eV